Easiest reactions found, calculated (electronic energies, gas phase; reactants and products apart; closed-shell steps only)

{"reactant": "C/C=C\\S/C(Cl)=C/C", "reactions_kj_mol": [{"product": "C=C[C@@H]1S[C@]1(Cl)CC", "barrier": 193, "reaction_energy": -12, "error": 3}, {"product": "C/C=C\\Cl.C=CC=S", "barrier": 237, "reaction_energy": 86, "error": 2}, {"product": "C=C[C-](Cl)/[S+]=C\\CC", "barrier": 238, "reaction_energy": 140, "error": 3, "type": "[1,6] hydrogen shift"}, {"product": "C[C@H]1[C@@H](C)[C@@]2(Cl)S[C@@H]12", "barrier": 251, "reaction_energy": 9, "error": 9}, {"product": "CC#CCl.CCC=S", "barrier": 289, "reaction_energy": 173, "error": 2}]}

---

{"reactant": "CCC(OC)OCCO", "reactions_kj_mol": [{"product": "C/C=C\\OCCO.CO", "barrier": 285, "reaction_energy": 89, "error": 2, "type": "loss of methanol"}, {"product": "C=CO.CCC(O)OC", "barrier": 301, "reaction_energy": 43, "error": 2}, {"product": "CCC=O.COCCO", "barrier": 320, "reaction_energy": 46, "error": 2}, {"product": "C=O.CCC(OC)OC", "barrier": 454, "reaction_energy": 93, "error": 2, "type": "loss of formaldehyde"}]}

---

{"reactant": "CC=C=C1N[Si]1(O)S", "reactions_kj_mol": [{"product": "CC=C=CN[Si](O)=S", "barrier": 142, "reaction_energy": -137, "error": 2}, {"product": "CCC#CN[Si](O)=S", "barrier": 154, "reaction_energy": -118, "error": 2}, {"product": "CC#CC(=N)[SiH](O)S", "barrier": 199, "reaction_energy": -28, "error": 2}, {"product": "C=CC#CN[SiH](O)S", "barrier": 204, "reaction_energy": -66, "error": 2}]}

---

{"reactant": "C=C=[N+]([BH2-]CC(C)=O)C(C)N", "reactions_kj_mol": [{"product": "C=C(BCC(C)=O)NC(C)N", "barrier": 233, "reaction_energy": -40, "error": 3}]}

---

{"reactant": "OC1=CCNCCS1", "reactions_kj_mol": [{"product": "C=CNCCC(O)=S", "barrier": 202, "reaction_energy": -9, "error": 2}, {"product": "O=C=CCNCCS", "barrier": 202, "reaction_energy": 45, "error": 2}, {"product": "O=C1CCNCCS1", "barrier": 212, "reaction_energy": -67, "error": 2, "type": "[1,3] hydrogen shift"}, {"product": "C=CC(=O)SCCN", "barrier": 252, "reaction_energy": -30, "error": 2}, {"product": "OC(=S)C1CCNC1", "barrier": 261, "reaction_energy": -62, "error": 9, "type": "[1,3] shift of a group"}, {"product": "C=NC/C=C(/O)SC", "barrier": 341, "reaction_energy": 61, "error": 2}]}

---

{"reactant": "BCOC1=C(CCl)NC1", "reactions_kj_mol": [{"product": "BCOC(=C)C(=N)CCl", "barrier": 140, "reaction_energy": -91, "error": 3, "type": "ring opening"}, {"product": "BCOC1=CNC1=C.Cl", "barrier": 150, "reaction_energy": 78, "error": 3, "type": "loss of hydrogen chloride"}, {"product": "BCOC(=C=CCl)CN", "barrier": 309, "reaction_energy": 10, "error": 3}]}

---

{"reactant": "[BH3-][n+]1ccccc1C(=O)OC", "reactions_kj_mol": [{"product": "COC1O[BH2-][n+]2ccccc21", "barrier": 221, "reaction_energy": -91, "error": 3}, {"product": "BN1C=CCC=C1C(=O)OC", "barrier": 240, "reaction_energy": -18, "error": 3, "type": "[1,5] hydrogen shift"}, {"product": "CO.O=C1[BH2-][N+]2=CC=CC=C12", "barrier": 291, "reaction_energy": 97, "error": 3, "type": "loss of methanol"}, {"product": "COC1(O)[BH2-][N+]2=CC=CC=C21", "barrier": 304, "reaction_energy": 52, "error": 4}]}

---

{"reactant": "O=C=C1[C@H](Br)C[C@@H]1S", "reactions_kj_mol": [{"product": "O=C(Br)C1=CCC1S", "barrier": 119, "reaction_energy": -42, "error": 2, "type": "[1,3] shift of a group"}, {"product": "O=C(S)C1=CCC1Br", "barrier": 181, "reaction_energy": -42, "error": 2, "type": "[1,3] shift of a group"}, {"product": "O=C=CC(Br)CC=S", "barrier": 191, "reaction_energy": -23, "error": 2}, {"product": "OC#CC(Br)CC=S", "barrier": 198, "reaction_energy": 107, "error": 2}, {"product": "O=C=C1C=CC1Br.S", "barrier": 271, "reaction_energy": 110, "error": 2, "type": "loss of hydrogen sulfide"}]}

---

{"reactant": "C[Si](C)(C)/C=C/C#N.[CH2-][S+](C)C", "reactions_kj_mol": [{"product": "CSC.C[Si](C)(C)[C@@H]1C[C@H]1C#N", "barrier": 73, "reaction_energy": -199, "error": 4}]}

---

{"reactant": "NCNC(=C=O)SCCl", "reactions_kj_mol": [{"product": "C=NC(=C=O)SCCl.N", "barrier": 217, "reaction_energy": 50, "error": 3, "type": "loss of ammonia"}, {"product": "C=N.N=C(C=O)SCCl", "barrier": 218, "reaction_energy": 54, "error": 3}, {"product": "O=C1NCNC1SCCl", "barrier": 228, "reaction_energy": -136, "error": 3}, {"product": "NCN[S+](C#C[O-])CCl", "barrier": 325, "reaction_energy": 155, "error": 9, "type": "[1,2] shift of a group"}]}

---

{"reactant": "CCN1NC1S.C[C@@]1(P)N[C@H]1N", "reactions_kj_mol": [{"product": "CCN[C@H](S)N[C@](C)(P)NC=N", "barrier": 282, "reaction_energy": -256, "error": 9}]}

---

{"reactant": "C=C=CC1CN1.CC1CSCN1", "reactions_kj_mol": [{"product": "C=C[C@@H]([C@H]1CN1)N1CSC[C@H]1C", "barrier": 360, "reaction_energy": -117, "error": 4, "type": "addition"}]}